Calculated start, saddle point and product (electronic energies, gas phase; ±3 kJ/mol)

CN1CC(N(C)[SiH3])=C=CS1 → CN1C/C(=[N+](\C)[SiH2-])C=CS1 ([1,4] hydrogen shift)

22
reactant, positions in Å
C -1.10 -1.91 -0.63
N -1.78 -0.65 -0.98
C -1.57 0.42 -0.00
C -0.11 0.80 -0.10
N 0.82 0.36 0.82
C 0.38 -0.02 2.16
Si 2.49 0.44 0.33
C 0.23 1.33 -1.29
C -0.42 1.15 -2.44
S -1.55 -0.20 -2.60
H -0.01 -1.82 -0.60
H -1.37 -2.66 -1.36
H -1.47 -2.22 0.35
H -2.21 1.26 -0.26
H -1.86 0.02 0.97
H -0.24 0.76 2.61
H 1.26 -0.15 2.79
H -0.17 -0.96 2.17
H 2.75 -0.43 -0.83
H 3.24 -0.06 1.50
H 2.88 1.82 0.02
H -0.47 1.85 -3.28

22
transition state, 77 kJ/mol above the reactant
C -1.12 -1.86 -0.83
N -1.79 -0.57 -1.05
C -1.54 0.40 0.04
C -0.07 0.70 0.02
N 0.82 0.25 0.94
C 0.40 -0.06 2.29
Si 2.47 0.42 0.35
C 0.41 1.28 -1.14
C -0.22 1.22 -2.33
S -1.52 0.06 -2.61
H -0.03 -1.78 -0.82
H -1.43 -2.54 -1.61
H -1.46 -2.25 0.13
H -2.13 1.29 -0.16
H -1.87 -0.06 0.97
H -0.32 0.67 2.66
H 1.27 -0.05 2.95
H -0.05 -1.06 2.35
H 2.82 -0.78 -0.45
H 3.33 0.45 1.56
H 1.81 1.51 -0.76
H -0.08 1.92 -3.14

22
product, -13 kJ/mol relative to the reactant
C -1.26 -1.90 -0.97
N -1.89 -0.58 -0.96
C -1.41 0.28 0.12
C 0.07 0.55 -0.01
N 0.92 0.46 0.97
C 0.41 0.20 2.33
Si 2.78 0.83 0.88
C 0.53 0.98 -1.31
C -0.25 0.94 -2.41
S -1.82 0.20 -2.47
H -0.18 -1.86 -1.17
H -1.73 -2.50 -1.74
H -1.43 -2.36 -0.00
H -1.97 1.21 0.09
H -1.64 -0.23 1.06
H -0.46 0.81 2.55
H 1.20 0.43 3.03
H 0.16 -0.86 2.43
H 3.02 -0.06 -0.31
H 3.06 -0.20 1.95
H 1.51 1.43 -1.37
H 0.06 1.40 -3.34

Changing bonds at start, saddle and product (Å; atoms numbered as listed): Si7–H21 1.47, 1.69, 2.66; C8–H21 3.00, 1.48, 1.08